Calculated reactions and barriers (gas phase, electronic energies; products apart; closed-shell steps only)

reactant: CCC(=[CH2:1])[CH2:2][CH2:3][CH2:4]C
product: CCC([CH3:1])=[CH2:2].C[CH:4]=[CH2:3]
bonds: broken C2-C3, C4-H5; formed C1-H5
reaction energy: 0.97 ± 0.01 eV
barrier: 2.60 ± 0.01 eV

reactant: CC[C:2](CCC[CH3:3])=[CH2:1]
product: CC[C:2]1([CH3:1])CCC[CH2:3]1
bonds: broken C3-H4; formed C1-H4, C2-C3
reaction energy: -0.62 ± 0.01 eV
barrier: 3.27 ± 0.09 eV

reactant: C=C(CC)[CH2:1][CH2:2][CH2:3]C
product: C=C(CC)[CH:1]=[CH2:2].C[CH3:3]
bonds: broken C1-H4, C2-C3; formed C3-H4
reaction energy: 0.85 ± 0.01 eV
barrier: 4.09 ± 0.09 eV

* * *

reactant: CO[CH:1]([CH3:2])[O:3]C(/C=N/N)=[O:4]
product: CO[CH:1]=[CH2:2].N/N=C/C(=[O:3])[OH:4]
bonds: broken C1-O3, C2-H5; formed O4-H5
reaction energy: 0.84 ± 0.03 eV
barrier: 1.84 ± 0.03 eV

reactant: COC(C)OC(=O)/[CH:1]=[N:2]/[NH2:3]
product: COC(C)OC(=O)[C:1]#[N:2].[NH3:3]
bonds: broken C1-H4, N2-N3; formed N3-H4
reaction energy: -0.43 ± 0.03 eV
barrier: 2.64 ± 0.03 eV

reactant: CO[CH:1](C)[O:2][C:3](=O)/C=N/N
product: CO[C:1](C)=[O:2].N/N=C/[CH:3]=O
bonds: broken C1-H4, O2-C3; formed C3-H4
reaction energy: 0.27 ± 0.03 eV
barrier: 2.91 ± 0.03 eV

reactant: COC(C)[O:1][C:2](=O)/[CH:3]=N/N
product: COC(C)[OH:1].NN=[C:3]=[C:2]=O
bonds: broken O1-C2, C3-H4; formed O1-H4
reaction energy: 2.32 ± 0.03 eV
barrier: 3.40 ± 0.03 eV

* * *

reactant: N[C:1]1(C(=O)Br)[CH2:2][CH2:3][O:4]1
product: N[C:1](C(=O)Br)=[CH2:2].[CH2:3]=[O:4]
bonds: broken C1-O4, C2-C3
reaction energy: 0.54 ± 0.02 eV
barrier: 1.96 ± 0.09 eV

reactant: O=C(Br)[C:2]1([NH2:1])CC[O:3]1
product: O=C(Br)[C:2](CC[OH:3])=[NH:1]
bonds: broken N1-H4, C2-O3; formed O3-H4
reaction energy: -0.29 ± 0.02 eV
barrier: 2.54 ± 0.02 eV

* * *

reactant: CC[C:1](/C=C(/C)Br)([OH:2])[F:3]
product: CC[C:1](/C=C(/C)Br)=[O:2].[FH:3]
bonds: broken C1-F3, O2-H4; formed F3-H4
reaction energy: 0.32 ± 0.03 eV
barrier: 1.79 ± 0.03 eV

reactant: CC[C:1](O)([F:2])/[CH:3]=C(/C)Br
product: CC[C:1](O)=[C:3]=C(C)Br.[FH:2]
bonds: broken C1-F2, C3-H4; formed F2-H4
reaction energy: 1.29 ± 0.03 eV
barrier: 2.40 ± 0.03 eV

reactant: C/C(Br)=C/[C:2](O)([CH2:1]C)[F:3]
product: C/C(Br)=C/[C:2](O)=[CH:1]\C.[FH:3]
bonds: broken C1-H4, C2-F3; formed F3-H4
reaction energy: 0.73 ± 0.03 eV
barrier: 2.59 ± 0.03 eV

reactant: CCC(O)(F)/C=[C:1](/[CH3:2])[Br:3]
product: CCC(O)(F)C=[C:1]=[CH2:2].[BrH:3]
bonds: broken C1-Br3, C2-H4; formed Br3-H4
reaction energy: 1.37 ± 0.03 eV
barrier: 3.10 ± 0.03 eV

reactant: CCC(F)([OH:1])/[CH:2]=[C:3](/C)Br
product: CC[C@]1(F)[O:1][C@@H:2]1[C@@H:3](C)Br
bonds: broken O1-H4; formed O1-C2, C3-H4
reaction energy: 0.46 ± 0.03 eV
barrier: 3.40 ± 0.03 eV

reactant: C/C(Br)=C/[C:2](F)([CH2:1]C)[OH:3]
product: C/C(Br)=C/[C:2](F)=[CH:1]/C.[OH2:3]
bonds: broken C1-H4, C2-O3; formed O3-H4
reaction energy: 0.82 ± 0.03 eV
barrier: 3.40 ± 0.03 eV